Hydrogen shift, carried by another molecule, calculated (gas phase, no zero-point energy; reactants and products apart; closed-shell steps only; from a machine-learned potential, ±0.8 kcal/mol)

barrier, reaction energy in kcal/mol
Br[C@@]12N[C@@H]1OO2.OC#CCCS>>Br[C@@]12N[C@@H]1OO2.O=C=CCCS  33.6  -29.2
C=NC1(O)CC1.O=C1CON1>>C=NC1(O)CC1.OC1=NOC1  37.4  8.0
C/C(=C/N)CN.SC1=CCP1>>C/C(=C/N)CN.S=C1CCP1  40.5  -2.5
CC(N)=C=O.O=C=C=CNO>>CC(N)=C=O.O=C=C/C=N\O  42.0  -21.1